Retro-[4+2] cycloaddition: 6 computed examples (electronic energies, gas phase; products apart; closed-shell steps only; machine-learned potential)

reaction energy, barrier in kJ/mol
CCC1=CSCCO1 → C=C.CCC(=O)C=S: +122 ± 2, 205 ± 2
CC1C=NC(F)=C=N1 → C#N.C/C=N\C#CF: +54 ± 9, 159 ± 9
CCC1OCSC(C)=C1C → C=O.CC/C=C(/C)C(C)=S: +125 ± 3, 200 ± 3
O=C1OC=CCC1O → C=CC=O.O=C=CO: +252 ± 1, 336 ± 1
CNC1=C=NCCC1 → C=C.C=NC#CNC: +134 ± 2, 224 ± 2
O=C1N=NC(O)(F)CO1 → C=O.O=C=N/N=C(\O)F: +63 ± 3, 216 ± 3